Partners for CC#C/C=C/C(=O)OC: lowest calculated barriers found (electronic energies, gas phase; relative to the pair in contact; products in contact; closed-shell steps only; ±0.7 kcal/mol)

| partner | products | barrier (kcal/mol) | reaction energy (kcal/mol) |
|---|---|---|---|
| cyanomethanide | C[C-]=C=CC(CC#N)C(=O)OC | 2.0 | -10.7 |
| methanethiolate | CC#C/C=C/C([O-])(OC)SC | 8.0 | 6.1 |
| methoxymethyl cation | C=O.CC#C/C=C/C(OC)=[O+]/C | 8.2 | -17.3 |
| bromide | CBr.CC#C/C=C/C(=O)[O-] | 62.2 | 11.4 |
| chloride | CC#C/C=C\Cl.CO[C-]=O | 89.3 | 63.0 |